Loss of acetaldehyde: 12 computed examples (electronic energies, gas phase; reactants and products apart; closed-shell steps only; ±0.7 kcal/mol)

reaction energy in kcal/mol
- CSC=C=C(Cl)CC(C)O → C=C(Cl)/C=C/SC.CC=O: -0.7
- C/C=N/C(/N=C/CBr)OCC → C/C=N/C=N/CCBr.CC=O: +4.7
- CPNC(C)O.N=C1CC1C=O → CC=O.CPN.N=C1CC1C=O: +12.6
- CCSN(CC)C(C)O → CC=O.CCNSCC: +14.2
- C/C=N/C(/N=C/CBr)OCC → C/C=N/C=N\CCBr.CC=O: +5.8
- C/C=N/C(/N=C/CBr)OCC → CC/N=C\N=C\CBr.CC=O: +8.9
- C=C=C=C(N)C(C)O → C=CC#CN.CC=O: +14.1
- C=COC(=C)C1CC=N1 → C#CC1CC=N1.CC=O: +23.1
- CC(O)C(=C=O)CCN → CC=O.NCCC=C=O: +14.8
- CC(O)C1=C=NCCC1 → C1=CCCCN=1.CC=O: +15.5
- CCOCC(C)(Cl)[SiH2]N → CC(C)(Cl)[SiH2]N.CC=O: +3.3
- CSC=C=C(Cl)CC(C)O → CC=O.CSC=C=C(C)Cl: +12.0